Loss of isocyanic acid, calculated (gas phase, electronic energies; products apart; closed-shell steps only)

barrier, reaction energy in kcal/mol
CCN([SiH2]C(N)=O)/C(C)=N/C>>CC[NH+]([SiH2-])/C(C)=N/C.N=C=O  61.7 ± 0.8  +61.0 ± 0.8
CC(NOC#N)C1=CS1>>CC(=N)C1=CS1.N=C=O  22.0 ± 0.6  -52.8 ± 0.6
CCN(C)N=C=O>>C=NCC.N=C=O  60.5 ± 0.5  -13.4 ± 0.5
CCC(Cl)C(=N)O>>CCCCl.N=C=O  86.7 ± 0.5  +4.3 ± 0.5
CCN(C)N=C=O>>C/C=N/C.N=C=O  61.2 ± 2.1  -17.4 ± 0.5
C[C@@]1(C(N)=O)C[Si@H]1O>>C[C@H]1C[Si@H]1O.N=C=O  84.0 ± 0.6  +21.8 ± 0.6